Calculated reactions, lowest barriers found (electronic energies, gas phase; ±0.05 eV)

reaction, barrier, reaction energy (eV)
CP(C)[C@H]1C(=O)NC(=O)[C@H]1c1cccs1 -> CP(C)[C@H]1C(=O)N=C(O)[C@H]1c1cccs1 | 2.36 | +0.72
CP(C)[C@H]1C(=O)NC(=O)[C@H]1c1cccs1 -> CP(C)[C@H]1C(O)=NC(=O)[C@H]1c1cccs1 | 2.38 | +0.79
CP(C)[C@H]1C(=O)NC(=O)[C@H]1c1cccs1 -> CP(C)CC(C(=O)N=C=O)c1cccs1 | 4.57 | +0.80
CP(C)[C@H]1C(=O)NC(=O)[C@H]1c1cccs1 -> CP(C)C(Cc1cccs1)C(=O)N=C=O | 4.79 | +0.72